[4+2] cycloaddition, calculated (electronic energies, gas phase; relative to separate molecules; closed-shell steps only; ±0.8 kcal/mol)

(reaction energy; kcal/mol)
- C=CC=C.N#CC=O → N#CC1CC=CCO1: -31.7
- N#CC(F)(F)F.c1c[nH]cn1 → FC(F)(F)C1=N[C@H]2C=N[C@@H]1N2: +13.8
- N#Cc1ccco1.c1ccncc1 → N#CC1=C[C@H]2[C@@H](O1)[C@@H]1C=C[C@H]2N=C1: +9.5
- C#N.N#Cc1ccncc1 → N#CC1=C[C@@H]2N=C[C@H]1C=N2: +14.4
- C#N.c1ccncc1 → C1=C[C@H]2C=N[C@@H]1C=N2: +16.6
- C#N.N#Cc1ccc(C(F)(F)F)cc1 → N#CC1=C[C@H]2N=C[C@@H]1C=C2C(F)(F)F: +21.3
- C#CCC#N.Nc1ccccc1 → C#CCC1=N[C@@H]2C=C[C@@]1(N)C=C2: +25.1
- CC#N.Oc1ccccc1 → CC1=N[C@H]2C=C[C@@H]1C=C2O: +26.7
- C=COC.N#Cc1ccc(F)cc1 → CO[C@H]1CN=C=C2C=CC(F)=C[C@H]21: +47.0
- CS(=O)(=O)C#N.Nc1ccccc1 → CS1(=O)(C#N)OC2C=CC1C(N)=C2: +69.1